[4+2] cycloaddition, calculated barrier and reaction energy (electronic energies, gas phase; relative to separate molecules; closed-shell steps only)

barrier, reaction energy in kcal/mol
C=C(F)C(=O)S.O=C=S>>O=C1OC(S)=C(F)CS1  39.6 ± 0.6  12.3 ± 0.6
CC(C)(P)C1=COO1.FC1=CN=CC1>>CC(C)(P)[C@]12OO[C@H]1[C@H]1C[C@]2(F)C=N1  16.7 ± 1.0  -37.7 ± 1.0
C1=C2POCC12.Cl/C=C1\C=CN1>>Cl[C@H]1C2=C[C@H](N2)[C@@]23POC[C@@H]2[C@@H]13  5.5 ± 0.8  -42.5 ± 0.8
C=C=C=C(N)Br.FC1=C(F)C1>>N[C@]1(Br)C#CC[C@@]2(F)C[C@]21F  18.5 ± 0.8  -51.5 ± 0.8
C=C(F)C(=O)S.O=C=S>>FC1=C(S)OC(=S)OC1  55.9 ± 0.6  32.3 ± 0.6
N=C(O)C=O.O=C=C=CN1NO1>>O=C=C1OC=C(O)NC1N1NO1  32.0 ± 2.2  -11.7 ± 0.9
CC(=N)C#CF.N=C1OC1=O>>CC1=C=C(F)OC2(N1)OC2=N  35.9 ± 0.8  -19.6 ± 0.8
C=C(F)C(=O)S.O=C=S>>O=C1CC(F)=C(S)OS1  52.6 ± 2.1  28.2 ± 0.6
CCNCC=O.O=C1N=CCN1>>CCNC[C@H]1OC2=N[C@@H](CN2)O1  55.1 ± 0.8  54.2 ± 0.8
C=C=C=C(N)Br.FC1=C(F)C1>>N[C@]1(Br)C#CC[C@]2(F)C[C@@]21F  21.0 ± 0.8  -53.4 ± 0.8